Computed reactions, easiest found (gas phase, no zero-point energy; products apart; closed-shell steps only; from a machine-learned potential)

reactant: OC[C@@H]1C[C@@H]2CCC[C@H]1C2
product: C=C1C[C@@H]2CCC[C@H]1C2.O
barrier: 297 ± 2 kJ/mol
reaction energy: 35 ± 2 kJ/mol

reactant: OC[C@@H]1C[C@@H]2CCC[C@H]1C2
product: C1C[C@@H]2CC[C@H](C1)C2.C=O
barrier: 418 ± 2 kJ/mol
reaction energy: 77 ± 2 kJ/mol

reactant: OC[C@@H]1C[C@@H]2CCC[C@H]1C2
product: CCC[C@H]1CC=C[C@H]1CO
barrier: 488 ± 2 kJ/mol
reaction energy: 71 ± 2 kJ/mol

reactant: F[C@@H]1C[C@H]2CCC[C@@H]1C2
product: C1=C[C@H]2CCC[C@@H]1C2.F
barrier: 248 ± 3 kJ/mol
reaction energy: 96 ± 3 kJ/mol

reactant: F[C@@H]1C[C@H]2CCC[C@@H]1C2
product: C1=C2CCCC(C1)C2.F
barrier: 336 ± 3 kJ/mol
reaction energy: 198 ± 3 kJ/mol

reactant: F[C@@H]1C[C@H]2CCC[C@@H]1C2
product: C[C@@H](F)[C@H]1CC=CCC1
barrier: 472 ± 3 kJ/mol
reaction energy: 50 ± 3 kJ/mol

reactant: O=[N+]([O-])[C@@H]1C[C@H]2CCC[C@@H]1C2
product: O=NO[C@@H]1C[C@H]2CCC[C@@H]1C2
barrier: 266 ± 3 kJ/mol
reaction energy: 13 ± 3 kJ/mol

reactant: O=[N+]([O-])[C@@H]1C[C@H]2CCC[C@@H]1C2
product: C1=C[C@H]2CCC[C@@H]1C2.O=NO
barrier: 375 ± 9 kJ/mol
reaction energy: 122 ± 3 kJ/mol

reactant: C1C[C@@H]2C[C@H](C1)[C@H](C1CC1)C2
product: C=CC[C@@H]1C[C@@H]2CCC[C@H]1C2
barrier: 311 ± 9 kJ/mol
reaction energy: -23 ± 2 kJ/mol

reactant: C=C[C@@H]1C[C@@H]2CCC[C@H]1C2
product: C/C=C/CC1CC=CCC1
barrier: 273 ± 2 kJ/mol
reaction energy: 44 ± 2 kJ/mol

reactant: CO[C@@H]1C[C@H]2CCC[C@@H]1C2
product: C1=C[C@H]2CCC[C@@H]1C2.CO
barrier: 310 ± 2 kJ/mol
reaction energy: 106 ± 2 kJ/mol

reactant: CP(C)[C@@H]1C[C@H]2CCC[C@@H]1C2
product: CP(C)CCC1CC=CCC1
barrier: 450 ± 3 kJ/mol
reaction energy: 53 ± 3 kJ/mol

reactant: C[C@@H]1C[C@H]2CCC[C@@H]1C2
product: CCC[C@@H]1CC=C[C@H]1C
barrier: 382 ± 9 kJ/mol
reaction energy: 69 ± 2 kJ/mol

reactant: C[C@@H]1C[C@H]2CCC[C@@H]1C2
product: CC(C)C1CC=CCC1
barrier: 391 ± 9 kJ/mol
reaction energy: 56 ± 2 kJ/mol